Lowest calculated barriers found (electronic energies, gas phase; products apart; closed-shell steps only; machine-learned potential)

Start: C[SiH2]C1=CCOC1

| product | barrier (kJ/mol) | reaction energy (kJ/mol) | kind |
|---|---|---|---|
| C=C(CC=O)[SiH2]C | 278 ± 9 | -1 ± 2 |  |
| C=CC(C=O)[SiH2]C | 278 ± 9 | -9 ± 2 |  |
| C[SiH2]C1C=COC1 | 315 ± 9 | 0 ± 2 |  |
| C1CC2(CO1)C[SiH2]2 | 340 ± 9 | +99 ± 2 |  |

* * *

Start: CCC(C)N(C=O)/C(C)=C\N

| product | barrier (kJ/mol) | reaction energy (kJ/mol) | kind |
|---|---|---|---|
| C/C=C\C.CC(=C/N)/N=C/O | 257 ± 3 | +131 ± 3 |  |
| C=C=CN.CCC(C)/N=C\O | 356 ± 3 | +221 ± 3 |  |
| CC[C@H](C)N(C=O)[C@H](C)C=N | 358 ± 3 | +11 ± 3 |  |
| CCC(C)N/C(C)=C\N.[C-]#[O+] | 362 ± 3 | +64 ± 3 | loss of carbon monoxide |